Calculated reactions, lowest barriers found (gas phase, electronic energies; products apart)

{"reactant": "C#CC(N)=C=C(C)Cl", "reactions_kcal_mol": [{"product": "C#CC(=N)/C=C(/C)Cl", "barrier": 46.3, "reaction_energy": -16.5, "error": 0.6, "type": "[1,3] hydrogen shift"}, {"product": "C=C(Cl)C1=C(N)C1=C", "barrier": 46.8, "reaction_energy": -2.3, "error": 0.6}, {"product": "C/C(Cl)=C1/C=C=C1N", "barrier": 54.1, "reaction_energy": 23.8, "error": 0.6, "type": "ring closure (ring of 4)"}, {"product": "C#C/C(N)=C\\C(=C)Cl", "barrier": 64.3, "reaction_energy": -13.7, "error": 0.6, "type": "[1,3] hydrogen shift"}, {"product": "C/C(Cl)=C1\\C=CC1=N", "barrier": 86.5, "reaction_energy": -26.0, "error": 0.6}, {"product": "CC=C=C(N)C#CCl", "barrier": 91.5, "reaction_energy": 7.9, "error": 0.6, "type": "[1,5] shift of a group"}]}

{"reactant": "C=C(CC)COC(=C)C", "reactions_kcal_mol": [{"product": "C=C(CC)CCC(C)=O", "barrier": 31.1, "reaction_energy": -19.3, "error": 0.4, "type": "[3,3] sigmatropic shift"}, {"product": "C#CC.C=C(CC)CO", "barrier": 82.4, "reaction_energy": 33.4, "error": 0.4}]}

{"reactant": "C/C(N)=C/C(C)(C)S", "reactions_kcal_mol": [{"product": "CC(=N)C=C(C)C.S", "barrier": 31.2, "reaction_energy": 17.6, "error": 0.6, "type": "loss of hydrogen sulfide"}, {"product": "CC(=N)CC(C)(C)S", "barrier": 37.8, "reaction_energy": -1.7, "error": 0.6}, {"product": "C.CC(=S)/C=C(/C)N", "barrier": 79.4, "reaction_energy": 3.2, "error": 2.1, "type": "loss of methane"}]}

{"reactant": "C=C(CF)C(S)N/C=C(\\C)O", "reactions_kcal_mol": [{"product": "C=C(/C=N/C=C(\\C)O)CF.S", "barrier": 36.2, "reaction_energy": 4.2, "error": 0.8, "type": "loss of hydrogen sulfide"}, {"product": "C=C(CF)C(S)NCC(C)=O", "barrier": 57.9, "reaction_energy": -9.9, "error": 0.8, "type": "[1,3] hydrogen shift"}]}